Computed reactions and their energies (electronic energies, gas phase; reactants and products apart; closed-shell steps only)

Reactions of C=CC(C)C/N=N\C(=C)CC
- C=CC(C)/C=N/N=C(\C)CC: energy change -22.1 ± 0.8 kcal/mol  ([1,5] hydrogen shift)
- C=CC(C)/C=N\N=C(/C)CC: energy change -21.5 ± 0.8 kcal/mol  ([1,5] hydrogen shift)


Reactions of C[C@]1(Cl)C[C@H](O)N1
- C=C1CC(O)N1.Cl: energy change 21.4 ± 0.5 kcal/mol  (loss of hydrogen chloride)
- CC1=CC(O)N1.Cl: energy change 27.3 ± 0.5 kcal/mol  (loss of hydrogen chloride)
- CC(=N)CC(O)Cl: energy change -10.8 ± 0.5 kcal/mol
- CC(N)(Cl)CC=O: energy change -10.5 ± 0.5 kcal/mol
- CC1(Cl)CC=N1.O: energy change 19.1 ± 0.5 kcal/mol  (loss of water)
- CC1(Cl)C=CN1.O: energy change 28.0 ± 0.5 kcal/mol  (loss of water)
- CC(C)(Cl)NC=O: energy change -21.5 ± 0.5 kcal/mol


Reactions of O=C1OON2S3=NC123
- O=c1oonc1N=S: energy change -26.1 ± 2.1 kcal/mol
- O=C=O.O=NC#[N+][S-]: energy change -70.8 ± 0.7 kcal/mol  (loss of carbon dioxide)


Reactions of NC(=O)CCS.O/C=C(/S)CO
- N.O=C(CCS)OC/C(S)=C\O: energy change -3.1 ± 0.8 kcal/mol


Reactions of C=C(S)CON(C)C
- C=C(S)[CH-]O[NH+](C)C: energy change 54.3 ± 0.6 kcal/mol  ([1,3] hydrogen shift)
- CC(=S)CON(C)C: energy change -4.0 ± 0.6 kcal/mol  ([1,3] hydrogen shift)
- C=C(S)CO.C=NC: energy change -17.4 ± 0.6 kcal/mol


Reactions of CC(F)(C#N)OCN
- C=N.CC(O)(F)C#N: energy change 19.3 ± 0.6 kcal/mol
- C=C(C#N)OCN.F: energy change 18.5 ± 0.6 kcal/mol  (loss of hydrogen fluoride)
- CC1(F)OCNC1=N: energy change -7.6 ± 0.6 kcal/mol
- CC(F)=C=N.NC=O: energy change 28.7 ± 0.6 kcal/mol
- C=C(F)C#N.NCO: energy change 26.6 ± 0.6 kcal/mol